Computed activation energies (gas phase, no zero-point energy; ±3 kJ/mol)

C[C@:1]1(CCl)[N:2]2[CH2:3][C@:4]12[C@@H](N)CN>>C/[C:1](CCl)=[N:2]/[C:4](C(N)CN)=[CH2:3]
broken C1–C4, N2–C3
barrier 179 kJ/mol

C[C@]1(CCl)N2C[C@@]21[C@@H:1](N)[CH2:2][NH2:3]>>C[C@]1(CCl)N2C[C@@]21[C:1](N)=[CH2:2].[NH3:3]
broken C1–H4, C2–N3; formed N3–H4
barrier 287 kJ/mol

C[C@]1(CCl)[N:1]2C[C@:2]12[C@@H:3](N)CN>>CC1(CCl)[NH:1]C/[C:2]1=[C:3](/N)CN
broken N1–C2, C3–H4; formed N1–H4
barrier 308 kJ/mol

C[C@@:1]1([CH2:2]Cl)[C@@]2([C@@H](N)CN)C[N:3]21>>C/[C:1]([C@@]1([C@@H](N)CN)C[NH:3]1)=[CH:2]\Cl
broken C1–N3, C2–H4; formed N3–H4
barrier 311 kJ/mol